Easiest reactions found, calculated (gas phase, no zero-point energy; relative to separate molecules; machine-learned potential)

Start: CO[C@H](N)[Si@@](F)(S)NO
1. CO[Si@](F)(NO)[C@H](N)S; ΔE = -0.82 ± 0.03 eV; barrier 0.61 ± 0.03 eV
2. CO[C@H](N)[Si@@](O)(F)NS; ΔE = -2.12 ± 0.03 eV; barrier 1.56 ± 0.03 eV
3. CO[C@H](N)[Si@@](F)(S)ON; ΔE = -0.51 ± 0.03 eV; barrier 2.07 ± 0.03 eV

---

Start: FC(=S)C1C=C1.OC/C=C/NBr
1. OC[C@H](/C=N/Br)[C@@H]1C[C@H]1C(F)=S; ΔE = -2.58 ± 0.04 eV; barrier 0.63 ± 0.04 eV  (addition)
2. O/C=C/[C@H](NBr)S[C@@H](F)C1C=C1; ΔE = -0.60 ± 0.04 eV; barrier 1.36 ± 0.04 eV  (addition)
3. O/C=C/[C@H](NBr)[C@@](F)(S)C1C=C1; ΔE = -0.70 ± 0.04 eV; barrier 1.52 ± 0.04 eV  (addition)

---

Start: C=NC(=C)[C@]1(C)S[C@H]1C
1. C[C@@H]1S[C@@]1(C)C1=NCC1; ΔE = -0.03 ± 0.03 eV; barrier 1.67 ± 0.03 eV  (ring closure (ring of 4))
2. C=NC1=C(C)C(C)SC1; ΔE = -0.66 ± 0.03 eV; barrier 2.23 ± 0.03 eV  ([1,3] shift of a group)
3. C=NC(=C)C(=C)C(C)S; ΔE = 0.24 ± 0.03 eV; barrier 2.38 ± 0.03 eV
4. C=NC(=C)/C(C)=C(/C)S; ΔE = 0.14 ± 0.03 eV; barrier 2.43 ± 0.09 eV
5. C=NC(=C)C(C)(C)C=S; ΔE = 0.22 ± 0.03 eV; barrier 2.45 ± 0.03 eV
6. C=CC(C)(S)C(=C)N=C; ΔE = 0.37 ± 0.03 eV; barrier 2.71 ± 0.03 eV

---

Start: C=C1CC1S.CC1=P2(F)C1N2C
1. C=C1C[C@H]1S[C@@H]1[C@@H](C)P(F)N1C; ΔE = -1.43 ± 0.04 eV; barrier 1.32 ± 0.04 eV